Calculated reactions and barriers (gas phase, electronic energies; products apart; closed-shell steps only)

CC(OS)=[C:2]=CNN=[CH2:1] → C/C(OS)=[C:2]1\C=[NH+][N-][CH2:1]1 (ring closure (ring of 5)): formed C1–C2; reaction energy -18.9 ± 0.6 kcal/mol, activation energy 17.3 ± 0.6 kcal/mol

CC(OS)=[C:4]=C[NH:3][N:2]=[CH2:1] → C/C(OS)=[CH:4]/C=[NH:3].[CH:1]#[N:2] (loss of hydrogen cyanide): broken C1–H5, N2–N3; formed C4–H5; reaction energy -34.1 ± 0.6 kcal/mol, activation energy 35.5 ± 0.7 kcal/mol

C=N[NH:1]C=C=[C:2](C)[O:3]S → C=N/[N:1]=C/C#[C:2]C.S[OH:3] (fragmentation): broken N1–H4, C2–O3; formed O3–H4; reaction energy 6.0 ± 0.6 kcal/mol, activation energy 41.2 ± 0.6 kcal/mol

C[C:4](=C=[CH:3][NH:2]N=[CH2:1])OS → C[C:4](C#[CH:3])(OS)[CH2:1]N=[NH:2] ([3,3] sigmatropic shift): broken N2–C3; formed C1–C4; reaction energy 1.8 ± 0.6 kcal/mol, activation energy 43.5 ± 0.6 kcal/mol


CCC1=C(C)[O:1][CH2:2]C1=[O:3] → CC/C(C(C)=[O:1])=C1/[CH2:2][O:3]1 ([1,5] shift of a group): broken O1–C2; formed C2–O3; reaction energy 38.1 ± 0.4 kcal/mol, activation energy 54.4 ± 0.4 kcal/mol

CCC1=C(C)O[CH2:1]C1=[O:2] → CCc1c(C)o[cH:1]c1[OH:2] ([1,3] hydrogen shift): broken C1–H3; formed O2–H3; reaction energy 8.5 ± 0.4 kcal/mol, activation energy 74.0 ± 0.4 kcal/mol

CCC1=[C:1]([CH3:2])[O:3]CC1=O → CCC(C(=O)C[OH:3])=[C:1]=[CH2:2] (rearrangement): broken C1–O3, C2–H4; formed O3–H4; reaction energy 32.5 ± 0.4 kcal/mol, activation energy 83.0 ± 0.4 kcal/mol

CCC1=[C:1](C)[O:2][CH2:3]C1=O → CC/C(C(=O)[CH:3]=[O:2])=[CH:1]\C (rearrangement): broken C1–O2, C3–H4; formed C1–H4; reaction energy 17.3 ± 0.4 kcal/mol, activation energy 103.8 ± 2.0 kcal/mol


CC[O:1][C@@H:2]([C@@H](C)F)[NH2:3] → CC(F)[CH:2]=[NH:3].CC[OH:1] (loss of ethanol): broken O1–C2, N3–H4; formed O1–H4; reaction energy 17.4 ± 0.6 kcal/mol, activation energy 56.8 ± 0.6 kcal/mol

CCO[C@H:1]([NH2:2])[C@@H:3](C)F → CCO[CH:1]=[NH:2].C[CH2:3]F (fragmentation): broken C1–C3, N2–H4; formed C3–H4; reaction energy 12.4 ± 0.6 kcal/mol, activation energy 103.0 ± 0.6 kcal/mol